Computed reactions and their energies (gas phase, electronic energies; reactants and products apart; from a machine-learned potential)

CCC(P)(CC(=[CH2:3])[NH2:4])[N:2]=[CH2:1]>>CCC1(P)CC(=[NH:4])[CH2:3][CH2:1][NH:2]1
broken N4-H5; formed C1-C3, N2-H5
ΔE -20.0 ± 0.7 kcal/mol

C=N[C:1](CC(=C)N)([PH2:2])[CH2:3]C>>C=N/[C:1](CC(=C)N)=[CH:3]\C.[PH3:2]
broken C1-P2, C3-H4; formed P2-H4
ΔE 18.9 ± 0.7 kcal/mol

C=NC(CC)(C[C:2](N)=[CH2:3])[PH2:1]>>C=N[C@]1(CC)C[C@H:2](N)[CH2:3][PH:1]1
broken P1-H4; formed P1-C3, C2-H4
ΔE -15.0 ± 0.7 kcal/mol


N[C@:1]([C@H](Cl)BO)([OH:2])[Br:3]>>N[C:1](C(Cl)BO)=[O:2].[BrH:3]
broken C1-Br3, O2-H4; formed Br3-H4
ΔE -5.5 ± 0.6 kcal/mol

OB[C@@H](Cl)[C@@:2](Br)([NH2:1])[OH:3]>>OBC(Cl)[C:2](Br)=[O:3].[NH3:1]
broken N1-C2, O3-H4; formed N1-H4
ΔE 9.2 ± 0.6 kcal/mol

OB[C@@H](Cl)[C@@:2](Br)([NH2:1])[OH:3]>>OBC(Cl)[C:2](Br)=[NH:1].[OH2:3]
broken N1-H4, C2-O3; formed O3-H4
ΔE 17.1 ± 0.6 kcal/mol


CC(=C=N)C[CH:1]([NH2:2])[F:3]>>CC(=C=N)C[CH:1]=[NH:2].[FH:3]
broken C1-F3, N2-H4; formed F3-H4
ΔE 16.4 ± 0.6 kcal/mol

C[C:1](CC(F)[NH2:3])=[C:2]=N>>C[C@H:1]1C[C@H](F)[NH:3][C:2]1=N
broken N3-H4; formed C1-H4, C2-N3
ΔE -32.8 ± 0.6 kcal/mol

C[C:1](CC(N)F)=[C:2]=[NH:3]>>C[C@:1]1(C[C@@H](N)F)[CH:2]=[N:3]1
broken N3-H4; formed C1-N3, C2-H4
ΔE 15.8 ± 0.6 kcal/mol

C[C:1](=C=[NH:2])CC(N)F>>C[C@H:1](C#[N:2])C[C@@H](N)F
broken N2-H3; formed C1-H3
ΔE -27.2 ± 0.6 kcal/mol

CC(=C=N)[CH2:1][CH:2](F)[NH2:3]>>CC(=C=N)[CH3:1].F[CH:2]=[NH:3]
broken C1-C2, N3-H4; formed C1-H4
ΔE 20.0 ± 0.6 kcal/mol


N=[C:1]=C=[CH:2][CH2:3][NH2:4]>>N=[CH:1]C#[CH:2].[CH2:3]=[NH:4]
broken C2-C3, N4-H5; formed C1-H5
ΔE 19.6 ± 0.4 kcal/mol

C(=CC[NH2:3])=[C:2]=[NH:1]>>C1=CC[NH:3][C:2]=1[NH2:1]
broken N3-H4; formed N1-H4, C2-N3
ΔE -3.4 ± 0.4 kcal/mol

N=C=[C:1]=[CH:2]C[NH2:3]>>N=C=[CH:1][CH:2]1C[NH:3]1
broken N3-H4; formed C1-H4, C2-N3
ΔE -0.9 ± 0.4 kcal/mol

C(=C=[CH:2]C[NH2:3])=[NH:1]>>C(#C[CH:2]1C[NH:3]1)[NH2:1]
broken N3-H4; formed N1-H4, C2-N3
ΔE 10.4 ± 0.4 kcal/mol

N[CH2:2]C=C=C=[NH:1]>>N/[CH:2]=C/C#C[NH2:1]
broken C2-H3; formed N1-H3
ΔE -8.0 ± 0.5 kcal/mol

NCC=[C:2]=C=[NH:1]>>NC/C=[CH:2]/C#[N:1]
broken N1-H3; formed C2-H3
ΔE -38.8 ± 0.4 kcal/mol


C[NH:3][C@H]1O[C@@H]1F.O/[CH:1]=[CH:2]/Cl>>C[N:3]([C@H]1O[C@@H]1F)[C@H:1](O)[CH2:2]Cl
broken N3-H4; formed C1-N3, C2-H4
ΔE -23.4 ± 0.7 kcal/mol


CS/[CH:1]=C\C(C)=[N:2]\S>>CS[CH:1]1C=C(C)[N:2]1S
formed C1-N2
ΔE 18.9 ± 0.6 kcal/mol

CS/C=C\C(C)=[N:1]\[SH:2]>>CS/C=C\C(C)=[NH+:1]\[S-:2]
broken S2-H3; formed N1-H3
ΔE 2.7 ± 0.6 kcal/mol

CS/C=[CH:1]\C(C)=[N:2]\S>>CSC=[C:1]=C(C)[NH:2]S
broken C1-H3; formed N2-H3
ΔE 22.9 ± 0.6 kcal/mol


CC[C:1](=C=[CH:2][CH:3]=[NH:4])CN>>CC[CH:1](C#[CH:2])CN.[CH:3]#[N:4]
broken C2-C3, N4-H5; formed C1-H5
ΔE 12.3 ± 0.6 kcal/mol

N=C[CH:4]=C=[C:3](CN)[CH2:2][CH3:1]>>N=C[CH2:4]C#[C:3]CN.[CH2:1]=[CH2:2]
broken C1-H5, C2-C3; formed C4-H5
ΔE 31.1 ± 0.6 kcal/mol

C[CH2:1]C(CN)=[C:2]=CC=[NH:3]>>C[CH:1]1C(CN)=[C:2]1/C=C\[NH2:3]
broken C1-H4; formed C1-C2, N3-H4
ΔE 10.4 ± 0.7 kcal/mol

CC[C:1](CN)=[C:2]=CC=[NH:3]>>CC[C:1]1(CN)[CH:2]=CC=[N:3]1
broken N3-H4; formed C1-N3, C2-H4
ΔE -30.2 ± 0.6 kcal/mol


O[C@@H]1SC=C[C@]12[C@]1(N=CO[C:1]1)[NH:2]2>>O[C@@H]1SC=C[C@]12[C@@]13N=CO[C@@H:1]1[N:2]23
broken N2-H3; formed C1-N2, C1-H3
ΔE -18.2 ± 0.9 kcal/mol